Computed activation energies (gas phase, electronic energies; relative to separate molecules; closed-shell steps only; ±0.8 kcal/mol)

C1=C2NC2CO1.NNN1ONC1=O
  C1=COCC=N1.N=[NH+]/N=C(\[O-])NO   barrier 10.4 kcal/mol
Cl[SiH2]c1cccs1
  Cl/[SiH]=C1\C=CCS1   barrier 76.9 kcal/mol
C=C(C)/C(C)=C(/F)Br
  CC1=C(C)C(F)(Br)C1   barrier 39.0 kcal/mol
[N-]=[N+]=CCOc1ccccc1
  C1=C[C@@H]2N=N[C@H]3CO[C@@]23C=C1   barrier 41.2 kcal/mol
  C1=C[C@@H]2N3N=CCO[C@@]23C=C1   barrier 44.7 kcal/mol
  C1=NN(c2ccccc2)OC1   barrier 74.5 kcal/mol
CC1=NCCC(=O)/C1=C(\C)O
  CC(=O)C1=C(C)NCCC1=O   barrier 56.6 kcal/mol
  C.CC1=NCCC(=O)C1=C=O   barrier 82.9 kcal/mol
OC1(O)COC=C1CF
  O.O=C1COC=C1CF   barrier 40.9 kcal/mol
  O=C(O)CO/C=C\CF   barrier 64.2 kcal/mol
  CO/C=C(/CF)C(=O)O   barrier 75.7 kcal/mol